[R]CC(N)=O (loss of ammonia): calculated barriers for 24 substituents R (electronic energies, gas phase; products apart; closed-shell steps only; lowest routes found; from a machine-learned potential, ±2 kJ/mol)

R = trifluoromethyl: NC(=O)CC(F)(F)F → N.O=C=CC(F)(F)F

barrier relative to R = H, reaction energy (kJ/mol)
- cyclopropyl  -2  159
- trifluoromethoxy  7  221
- tert-butyl  -7  155
- 2-hydroxyethyl  9  166
- carboxymethyl  1  169
- chloro  13  192
- trimethylsilyl  -11  126
- amino  2  184
- bromo  6  185
- 2-oxopropyl  2  168
- dimethylphosphino  -20  138
- cyanomethyl  -5  173
- dimethylamino  16  191
- phenyl  9  150
- trifluoromethyl  -9  164
- methylthio  -8  160
- isopropyl  -3  160
- fluoro  42  225
- ethyl  -3  161
- 2-thienyl  -2  157
- methoxymethyl  9  165
- H  0  155
- methoxy  6  210
- methyl  -3  160
(R = H: 322 kJ/mol)